Loss of bromomethane, calculated reaction energy and barrier (gas phase, electronic energies; products apart; closed-shell steps only)

reaction energy, barrier in kJ/mol
- C=CC(Br)OC → C=CC=O.CBr: +17 ± 2, 269 ± 2
- C=C(C)C(C)(N)CBr → C=C(C)C(C)=N.CBr: +60 ± 2, 343 ± 2
- O=CCBr → CBr.[C-]#[O+]: -10 ± 1, 343 ± 1
- O=C(CBr)CCO → CBr.O=C1CCO1: +50 ± 2, 344 ± 2
- CC(=O)Br → CBr.[C-]#[O+]: +50 ± 1, 352 ± 1
- C=C(SC)C(C)(O)CBr → C=C(SC)C(C)=O.CBr: +52 ± 3, 372 ± 3